Computed reactions, easiest found (electronic energies, gas phase; reactants and products apart)

Reactions of C/C=C/C(C)C.S
1. CCC(S)C(C)C; activation energy 190 ± 2 kJ/mol; ΔE -81 ± 2 kJ/mol  (addition)
2. CC(C)CC(C)S; activation energy 192 ± 2 kJ/mol; ΔE -85 ± 2 kJ/mol  (addition)
3. C.CC(C)/C=C/S; activation energy 422 ± 2 kJ/mol; ΔE 2 ± 2 kJ/mol

Reactions of C=C(C)c1ccccc1.S
1. CC(C)=C1C=CC=CC1S; activation energy 154 ± 9 kJ/mol; ΔE 40 ± 3 kJ/mol  (addition)
2. CC(C)(S)c1ccccc1; activation energy 167 ± 3 kJ/mol; ΔE -76 ± 3 kJ/mol  (addition)
3. C/C(CS)=C1\C=CC=CC1; activation energy 191 ± 3 kJ/mol; ΔE 51 ± 3 kJ/mol  (addition)
4. C=C(C)C1(S)C=CCC=C1; activation energy 215 ± 3 kJ/mol; ΔE 72 ± 3 kJ/mol  (addition)
5. CC(CS)c1ccccc1; activation energy 226 ± 3 kJ/mol; ΔE -75 ± 3 kJ/mol  (addition)
6. C=C(C)C1=CC=CCC1S; activation energy 250 ± 9 kJ/mol; ΔE 44 ± 3 kJ/mol  (addition)
7. C=C(C)[C@@H]1C=CC=C[C@H]1S; activation energy 265 ± 3 kJ/mol; ΔE 67 ± 3 kJ/mol  (addition)

Reactions of C#CC(=C)C.S
1. C=C=C(C)CS; activation energy 169 ± 2 kJ/mol; ΔE -84 ± 2 kJ/mol  (addition)
2. CC(C)=C=CS; activation energy 180 ± 2 kJ/mol; ΔE -89 ± 2 kJ/mol  (addition)
3. C=C(C)C(=C)S; activation energy 194 ± 9 kJ/mol; ΔE -143 ± 2 kJ/mol  (addition)
4. CC1=C(CS)C1; activation energy 218 ± 9 kJ/mol; ΔE -11 ± 2 kJ/mol
5. C#CC(C)CS; activation energy 232 ± 2 kJ/mol; ΔE -75 ± 2 kJ/mol  (addition)

Reactions of C/C=C/c1ccccc1.S
1. CC/C=C1/C=CC=CC1S; activation energy 169 ± 9 kJ/mol; ΔE 48 ± 3 kJ/mol  (addition)
2. CCC(S)c1ccccc1; activation energy 182 ± 3 kJ/mol; ΔE -72 ± 3 kJ/mol  (addition)
3. CC(S)/C=C1/C=CC=CC1; activation energy 183 ± 3 kJ/mol; ΔE 50 ± 3 kJ/mol  (addition)
4. C/C=C/[C@H]1C=C[C@H](S)C=C1; activation energy 230 ± 3 kJ/mol; ΔE 72 ± 3 kJ/mol  (addition)
5. C/C=C/C1=CC(S)CC=C1; activation energy 232 ± 3 kJ/mol; ΔE 54 ± 3 kJ/mol  (addition)
6. C/C=C/C1(S)C=CC=CC1; activation energy 242 ± 9 kJ/mol; ΔE 73 ± 3 kJ/mol  (addition)
7. C/C=C/[C@@H]1C=CC=C[C@H]1S; activation energy 271 ± 3 kJ/mol; ΔE 74 ± 3 kJ/mol  (addition)

Reactions of C/C=C/CCl.S
1. CCC(S)CCl; activation energy 210 ± 2 kJ/mol; ΔE -87 ± 2 kJ/mol  (addition)
2. CC(S)CCCl; activation energy 218 ± 2 kJ/mol; ΔE -90 ± 2 kJ/mol  (addition)

Reactions of C/C=C\c1ccccc1.S
1. CC(S)Cc1ccccc1; activation energy 200 ± 3 kJ/mol; ΔE -85 ± 3 kJ/mol  (addition)
2. CCC(S)c1ccccc1; activation energy 201 ± 9 kJ/mol; ΔE -80 ± 3 kJ/mol  (addition)